Easiest reactions found, calculated (gas phase, electronic energies; relative to separate molecules; products apart, ions in contact; closed-shell steps only)

product, barrier, reaction energy (eV)

C=C(O)C#N.C=C/C=N\C
C/N=C\C(C)C#N.C=C=O	2.71 ± 0.03	-0.39 ± 0.03

* * *

CC[C@H](Cl)[C@](C)(NC)PC
CCC1[NH+](C)C1(C)PC.[Cl-]	1.61 ± 0.03	1.51 ± 0.03
CCCCl.CN/C(C)=P/C	3.47 ± 0.03	0.55 ± 0.03
C/C=C/Cl.C[NH2+][C-](C)PC	3.58 ± 0.03	3.30 ± 0.03
C/N=C(\C)PC.CCCCl	4.33 ± 0.03	0.62 ± 0.03

* * *

CC(C)C1=C2[CH-][NH+]21
CC(C)C#CC=N	0.38 ± 0.02	-4.11 ± 0.02
C#CC(=N)C(C)C	0.38 ± 0.02	-4.13 ± 0.02

* * *

CC/C(C)=C(/C)C(F)C(C)=S
CC[C@]1(C)S[C@@H](C)C(F)=C1C	2.33 ± 0.03	-0.84 ± 0.04
C=C(CC)[C@]1(C)[C@@H](F)[C@@]1(C)S	2.54 ± 0.03	0.64 ± 0.03
C=C1S[C@](C)(CC)[C@H](C)[C@H]1F	2.78 ± 0.04	-0.72 ± 0.03
CC[C@]1(C)SC(C)=C(F)[C@H]1C	2.80 ± 0.03	-0.78 ± 0.03
C/C(S)=C/F.C=C=C(C)CC	2.84 ± 0.03	1.69 ± 0.03
C=C1S[C@](C)(CC)[C@H](C)[C@@H]1F	2.86 ± 0.09	-0.72 ± 0.03
C=C=S.CCC(C)/C(C)=C/F	3.04 ± 0.03	1.31 ± 0.03
C.C=C(C)/C(C)=C(/F)C(C)=S	3.57 ± 0.09	0.77 ± 0.03

* * *

CCCC(CC)SCNC
CCCC(CC)[NH+](C)C[S-]	2.78 ± 0.03	0.91 ± 0.03
CC/C=C/CC.CNCS	3.04 ± 0.03	0.92 ± 0.03
C.C=CCCC.CNC=S	4.37 ± 0.03	0.97 ± 0.03

* * *

C[C@H]1CN[C@@H](F)C1(C)C
CC1CN=CC1(C)C.F	1.57 ± 0.03	0.49 ± 0.03
C[C-]1C[NH2+]C(F)C1(C)C	3.60 ± 0.03	3.43 ± 0.03
CC(CF)C(C)(C)C=N	4.40 ± 0.03	0.67 ± 0.03
CC(C)C(C)C/N=C\F	4.65 ± 0.03	0.60 ± 0.03
CC(C)C(C)C/N=C/F	4.85 ± 0.03	0.64 ± 0.03

* * *

CN(O)CC(=C=S)CCCCl
CN1CC(CCCCl)C(=S)O1	2.55 ± 0.03	-0.99 ± 0.03
C=NCC(=C=S)CCCCl.O	2.66 ± 0.03	-0.78 ± 0.03
C/N=C/C(=C=S)CCCCl.O	2.72 ± 0.03	-1.17 ± 0.03
C=CCC(=C=S)CN(C)O.Cl	2.72 ± 0.03	0.97 ± 0.03

* * *

C/C(Cl)=C1\COC(C)CS1
C=C(SCC(C)=O)C(C)Cl	2.50 ± 0.03	-0.02 ± 0.03
C=C(Cl)C(=C)SCC(C)O	3.00 ± 0.03	0.59 ± 0.03